Calculated reactions, lowest barriers found (electronic energies, gas phase; reactants and products apart; closed-shell steps only; machine-learned potential)

reactant: OC1=C2CC2CON1
product: C=O.N=C(O)C1=CC1
reaction energy: -49 ± 2 kJ/mol
barrier: 102 ± 9 kJ/mol

reactant: OC1=C2CC2CON1
product: NOCC1CC1=C=O
reaction energy: -1 ± 2 kJ/mol
barrier: 212 ± 3 kJ/mol

reactant: COC(N)=C=C1CO1
product: COC(N)=C=CC=O
reaction energy: -115 ± 2 kJ/mol
barrier: 145 ± 2 kJ/mol

reactant: COC(N)=C=C1CO1
product: CO/C(N)=C1\CC1=O
reaction energy: -101 ± 2 kJ/mol
barrier: 156 ± 9 kJ/mol

reactant: COC(N)=C=C1CO1
product: COC(=N)/C=C1/CO1
reaction energy: -113 ± 2 kJ/mol
barrier: 169 ± 2 kJ/mol

reactant: COC(N)=C=C1CO1
product: COC#CC(=N)OC
reaction energy: -56 ± 2 kJ/mol
barrier: 206 ± 2 kJ/mol

reactant: COC(N)=C=C1CO1
product: C=O.NC#CC1CO1
reaction energy: 55 ± 2 kJ/mol
barrier: 216 ± 2 kJ/mol

reactant: COC(N)=C=C1CO1
product: CO.N=C=C=C1CO1
reaction energy: 99 ± 2 kJ/mol
barrier: 253 ± 2 kJ/mol

reactant: C/C=C1/C(C)C1(O)O
product: C/C=C(\CC)C(=O)O
reaction energy: -211 ± 1 kJ/mol
barrier: 119 ± 8 kJ/mol

reactant: C/C=C1/C(C)C1(O)O
product: C/C=C1\C(=O)C1C.O
reaction energy: 65 ± 1 kJ/mol
barrier: 210 ± 2 kJ/mol

reactant: CN1COC(F)C(=O)O1
product: C=NCOC(F)C(=O)O
reaction energy: -120 ± 3 kJ/mol
barrier: 172 ± 3 kJ/mol

reactant: CN1COC(F)C(=O)O1
product: C/N=C/OC(F)C(=O)O
reaction energy: -160 ± 3 kJ/mol
barrier: 227 ± 3 kJ/mol

reactant: CN1COC(F)C(=O)O1
product: C/N=C\OC(F)C(=O)O
reaction energy: -146 ± 3 kJ/mol
barrier: 246 ± 9 kJ/mol

reactant: CN1COC(F)C(=O)O1
product: CN[C@@H]1OC(=O)[C@@H](F)O1
reaction energy: -185 ± 3 kJ/mol
barrier: 267 ± 3 kJ/mol

reactant: CN1COC(F)C(=O)O1
product: CN(O)COC(F)=C=O
reaction energy: 201 ± 3 kJ/mol
barrier: 355 ± 3 kJ/mol

reactant: C=C(C)C1=C(C)C(N)C1
product: C=C(C)C(=C)/C(C)=C/N
reaction energy: -21 ± 3 kJ/mol
barrier: 117 ± 3 kJ/mol

reactant: C=C(C)C1=C(C)C(N)C1
product: C=C1C(=C(C)C)CC1N
reaction energy: 9 ± 3 kJ/mol
barrier: 182 ± 3 kJ/mol

reactant: C=C(C)C1=C(C)C(N)C1
product: C=C(C)/C(C)=C(\C)C=N
reaction energy: -29 ± 3 kJ/mol
barrier: 369 ± 3 kJ/mol

reactant: C=C(C)C1=C(C)C(N)C1
product: C=C=C(C[CH-][NH3+])C(=C)C
reaction energy: 312 ± 3 kJ/mol
barrier: 377 ± 3 kJ/mol

reactant: C=C(C)C1=C(C)C(N)C1
product: C=C(C)/C(=C\C)CC=N
reaction energy: -11 ± 3 kJ/mol
barrier: 379 ± 3 kJ/mol

reactant: Cl/C=C\Cl.OCC1(O)C=C1
product: OC1(COC(Cl)CCl)C=C1
reaction energy: -91 ± 3 kJ/mol
barrier: 232 ± 3 kJ/mol

reactant: Cl/C=C\Cl.OCC1(O)C=C1
product: OCC1(OC(Cl)CCl)C=C1
reaction energy: -83 ± 3 kJ/mol
barrier: 242 ± 3 kJ/mol